Calculated barriers (electronic energies, gas phase; relative to separate molecules; closed-shell steps only; machine-learned potential)

C[C@]1(N)C(=C=S)[C@@]2(F)C[C@H]21

| product | barrier (kcal/mol) |
|---|---|
| CC(=[NH2+])[C@@H]1C[C@]1(F)C#C[S-] | 13 ± 1 |

CCOC(Cl)(CC)C(C)(C)F

| product | barrier (kcal/mol) |
|---|---|
| C/C=C(\OCC)C(C)(C)F.Cl | 38 ± 1 |
| C=C.CCC(O)(Cl)C(C)(C)F | 66 ± 1 |
| CCC(=O)C(C)(C)F.CCCl | 67 ± 1 |

C/N=N/CCS

| product | barrier (kcal/mol) |
|---|---|
| C/[NH+]=N/CC[S-] | 24 ± 1 |
| CN/N=C/CS | 66 ± 1 |
| C=NNCCS | 66 ± 1 |
| C=N/N=C/CS.[H][H] | 86 ± 1 |

C=C/C(Br)=C(\N)F

| product | barrier (kcal/mol) |
|---|---|
| C/C=C(/Br)C(=N)F | 28 ± 1 |

CN/C(C)=C(/CCl)COC=O

| product | barrier (kcal/mol) |
|---|---|
| C=C(CCl)/C(C)=N/C.O=CO | 25 ± 1 |

CC(C)(C)N=C=C1C=CC(=[NH2+])C=C1

| product | barrier (kcal/mol) |
|---|---|
| CC(C)CN=C=C1C=CC(=[NH2+])C=C1 | 44 ± 1 |

CCNCC(C)(C)O

| product | barrier (kcal/mol) |
|---|---|
| C=C(C)CNCC.O | 71 ± 1 |
| CCNC=C(C)C.O | 75 ± 1 |
| CCC(C)=O.CCN | 77 ± 1 |
| C.CCNCC(C)=O | 89 ± 1 |
| CC(C)=O.CCNC | 90 ± 1 |

C/C=C/C=C=O.SC1=C(Cl)SC1

| product | barrier (kcal/mol) |
|---|---|
| C/C=C/CC(=O)C1(Cl)SCC1=S | 21 ± 1 |
| C[C@H]1C=CC(=O)[C@@]2(S)CS[C@@]12Cl | 22 ± 1 |
| C[C@H]1C=CC(=O)[C@]2(Cl)SC[C@]12S | 23 ± 1 |
| CC/C=C\C(=O)SC1=C(Cl)SC1 | 23 ± 1 |
| CCC(C=C=O)SC1=C(Cl)SC1 | 29 ± 2 |
| C=C[C@H](C=C=O)[C@]1(Cl)SC[C@H]1S | 35 ± 1 |
| C/C=C/C=C(/[O-])C1(Cl)SCC1=[SH+] | 35 ± 2 |